Computed reactions, easiest found (gas phase, electronic energies; products apart; machine-learned potential, ±0.6 kcal/mol)

Reactions of CO[C@]1(C)OCN[C@@H]1O
  COC(C)(C=O)OCN   activation energy 44.7 kcal/mol, energy change 12.9 kcal/mol
  C=N[C@H](O)[C@@](C)(O)OC   activation energy 48.3 kcal/mol, energy change 4.4 kcal/mol
  COC1(C)C=NCO1.O   activation energy 57.9 kcal/mol, energy change 8.8 kcal/mol